Computed reactions and their energies (gas phase, no zero-point energy; reactants and products apart; from a machine-learned potential)

C=C/C=C/NO.SC1N=CCS1

| product | reaction energy (kcal/mol) | kind |
|---|---|---|
| C[C@H](/C=C/NO)N1C=CS[C@@H]1S | -11.1 ± 0.8 | addition |

C=C=CC1=CCC1

| product | reaction energy (kcal/mol) | kind |
|---|---|---|
| C=C=CC(=C)C=C | -6.6 ± 0.3 | ring opening |
| C#CC=C1CCC1 | -0.1 ± 0.3 | [1,5] hydrogen shift |
| CC1=CC12C=CC2 | 20.5 ± 0.3 |  |
| C=C/C=C1/[C@@H]2C[C@H]12 | 11.9 ± 0.3 |  |
| C=C/C=C1/C=CC1 | -11.7 ± 0.3 | [1,5] hydrogen shift |

C#CCC1=CC(OC)C1

| product | reaction energy (kcal/mol) | kind |
|---|---|---|
| C#CCC(=C)/C=C/OC | -12.3 ± 0.4 | ring opening |
| C#C[C@H]1[C@H]2C[C@H](OC)[C@@H]12 | 4.8 ± 0.4 |  |
| CO[C@H]1CC2=CC=C[C@@H]21 | -26.5 ± 0.4 |  |
| C#CC[C@@H]1[C@H]2[C@@H](OC)[C@@H]12 | 19.5 ± 0.4 |  |

CC[C@]1(C)[C@@H](C)CN1N

| product | reaction energy (kcal/mol) | kind |
|---|---|---|
| CCC(C)(N=N)C(C)C | -9.2 ± 0.6 |  |

CC#CC(C)C(N)=S

| product | reaction energy (kcal/mol) | kind |
|---|---|---|
| CC#CC(C)C(=N)S | 12.2 ± 0.6 | [1,3] hydrogen shift |
| CC#C/C(C)=C(\N)S | 11.0 ± 0.6 | [1,3] hydrogen shift |
| CC=C=CC.N=C=S | 19.9 ± 0.6 |  |
| CC1=C=C(C)C(N)S1 | 39.1 ± 0.6 |  |
| CC1=CC(C)C(=N)S1 | -22.1 ± 0.6 |  |
| CC#CCC.N=C=S | 17.8 ± 0.6 |  |

C#CC(=O)C=C.O=C1[C@H]2C(F)[C@H]12

| product | reaction energy (kcal/mol) | kind |
|---|---|---|
| C=CC1=C=CO[C@@]2(O1)[C@H]1[C@@H](F)[C@@H]12 | 16.5 ± 0.8 | [4+2] cycloaddition |
| C=CC(O)=C=C[C@@]12C(=O)[C@H]1[C@H]2F | -21.4 ± 0.8 | addition |
| C=CC(O)=C=CC1(F)[C@@H]2C(=O)[C@H]21 | -14.8 ± 0.8 | addition |
| C#C/C(O)=C\C[C@@]12C(=O)[C@H]1[C@H]2F | -16.8 ± 0.8 | addition |